[R]C=CCCl with fluoride (substitution at carbon): calculated barriers for 10 substituents R (gas phase, electronic energies; relative to the pair in contact; products in contact; lowest routes found; from a machine-learned potential)

R = 4-aminophenyl: Nc1ccc(/C=C/CCl)cc1.[F-] → Nc1ccc(/C=C/CF)cc1.[Cl-]

barrier, reaction energy (kcal/mol)
R = 2-hydroxyethyl, 8.5 ± 0.6, -26.0 ± 0.6
R = trifluoromethyl, 6.5 ± 0.6, -26.0 ± 0.6
R = methoxymethyl, 10.6 ± 0.6, -23.1 ± 0.6
R = tert-butyl, 9.6 ± 0.6, -26.1 ± 0.6
R = vinyl, 10.9 ± 0.5, -22.9 ± 0.5
R = methylsulfinyl, 9.4 ± 0.6, -20.5 ± 0.6
R = 4-aminophenyl, 13.4 ± 0.8, -20.8 ± 0.8
R = silyl, 7.4 ± 0.4, -26.2 ± 0.5
R = 2-furyl, 6.5 ± 0.7, -25.9 ± 0.7
R = H, 8.1 ± 0.4, -24.4 ± 0.4